Easiest reactions found, calculated (gas phase, no zero-point energy; machine-learned potential, ±3 kJ/mol)

{
 "reactant": "CC(=C=S)OC/C=C(\\C)F",
 "reactions_kj_mol": [
  {
   "product": "C=CC(C)(F)C(=S)C(C)=O",
   "barrier": 111,
   "reaction_energy": -107,
   "type": "[3,3] sigmatropic shift"
  }
 ]
}